Calculated start, saddle point and product (electronic energies, gas phase; machine-learned potential, ±0.03 eV)

CCOCON(C)CC → CCNC.CCOC=O

Reactant (Å):
C 2.06 -0.42 2.50
C 0.61 -0.23 2.13
O 0.22 -1.32 1.30
C -1.10 -1.24 0.87
O -1.34 -0.18 -0.02
N -0.78 -0.52 -1.31
C -1.83 -0.22 -2.26
C 0.42 0.30 -1.50
C 0.22 1.81 -1.45
H 2.20 -1.36 3.04
H 2.68 -0.44 1.61
H 2.39 0.40 3.14
H -0.03 -0.22 3.02
H 0.46 0.71 1.60
H -1.77 -1.03 1.71
H -1.33 -2.18 0.39
H -2.64 -0.93 -2.13
H -2.23 0.80 -2.16
H -1.42 -0.34 -3.26
H 0.82 0.01 -2.47
H 1.13 -0.01 -0.74
H -0.39 2.17 -2.27
H -0.27 2.10 -0.52
H 1.18 2.31 -1.50

Transition state (Å), 2.51 eV above it:
C 2.40 -0.48 2.91
C 0.96 -0.10 2.64
O 0.45 -1.03 1.69
C -0.92 -0.89 1.47
O -1.34 0.29 0.99
N -0.96 -0.77 -1.93
C -2.20 -0.22 -2.41
C 0.16 0.14 -1.93
C 0.02 1.51 -2.58
H 2.46 -1.47 3.36
H 2.97 -0.48 1.99
H 2.85 0.24 3.60
H 0.36 -0.14 3.55
H 0.89 0.91 2.23
H -1.49 -1.04 2.42
H -1.22 -1.69 0.78
H -2.96 -1.00 -2.43
H -2.55 0.58 -1.75
H -2.10 0.21 -3.41
H 1.00 -0.41 -2.38
H 0.44 0.26 -0.88
H -0.19 1.43 -3.65
H -0.77 2.10 -2.12
H 0.95 2.06 -2.46

Product (Å), at -1.74 eV:
C 1.29 -0.82 2.14
C -0.14 -0.35 2.16
O -0.95 -1.39 1.59
C -2.26 -1.15 1.58
O -2.79 -0.16 2.01
N -0.04 -0.37 -1.48
C -1.34 0.28 -1.43
C 1.07 0.55 -1.33
C 1.26 1.42 -2.56
H 1.41 -1.72 2.73
H 1.61 -1.03 1.12
H 1.94 -0.05 2.55
H -0.49 -0.15 3.17
H -0.28 0.56 1.58
H -2.79 -1.99 1.13
H -0.01 -1.06 -0.73
H -2.13 -0.47 -1.42
H -1.47 0.93 -0.55
H -1.48 0.89 -2.32
H 1.97 -0.04 -1.17
H 0.95 1.20 -0.45
H 1.39 0.79 -3.44
H 0.40 2.07 -2.72
H 2.14 2.05 -2.44

Changing bonds at start, saddle and product (Å; atoms numbered as listed): C4–H16 1.09, 1.10, 3.24; O5–N6 1.44, 3.13, 4.44; N6–H16 2.44, 2.87, 1.01


ClC1=C(Cl)[C@@H]2C[C@@H]2S1 → ClC1=CCC=[S+][C-]1Cl (ring opening)

Reactant (Å):
Cl 3.28 -0.32 -0.23
C 1.63 0.07 -0.13
C 0.82 -0.14 0.92
Cl 1.34 -0.80 2.41
C -0.59 0.21 0.70
C -1.33 -0.60 -0.34
C -0.74 0.72 -0.72
S 0.85 0.79 -1.53
H -1.14 0.66 1.52
H -0.85 -1.49 -0.70
H -2.41 -0.64 -0.26
H -1.39 1.56 -0.93

Transition state (Å), 0.91 eV above it:
Cl 3.21 -0.43 -0.25
C 1.55 -0.03 -0.13
C 0.77 -0.21 1.00
Cl 1.54 -0.43 2.53
C -0.62 -0.11 0.93
C -1.27 -0.43 -0.36
C -0.76 0.78 -1.03
S 0.89 0.89 -1.41
H -1.19 0.15 1.82
H -0.92 -1.36 -0.81
H -2.36 -0.42 -0.30
H -1.37 1.64 -1.29

Product (Å), at 0.89 eV:
Cl 3.20 -0.42 -0.25
C 1.53 -0.03 -0.13
C 0.76 -0.23 1.03
Cl 1.58 -0.36 2.55
C -0.61 -0.20 1.00
C -1.27 -0.36 -0.34
C -0.75 0.80 -1.13
S 0.89 0.91 -1.38
H -1.18 -0.06 1.90
H -0.99 -1.30 -0.81
H -2.35 -0.31 -0.26
H -1.35 1.62 -1.49

Changing bonds at start, saddle and product (Å; atoms numbered as listed): C5–C7 1.52, 2.16, 2.35